Calculated reactions, lowest barriers found (electronic energies, gas phase; products apart; closed-shell steps only; from a machine-learned potential)

# C=C=C1C(=C)[SiH]1C#CCCC
→ C#CC1=C(C)[SiH]1C#CCCC: ΔE = -42 ± 3 kJ/mol; barrier 177 ± 3 kJ/mol

---

# CC(O)=C=NCN
→ C=N.CC(O)C#N: ΔE = -29 ± 2 kJ/mol; barrier 117 ± 2 kJ/mol
→ CC([O-])=C=[NH+]CN: ΔE = 26 ± 2 kJ/mol; barrier 158 ± 2 kJ/mol
→ CC(=O)/C=N/CN: ΔE = -106 ± 2 kJ/mol; barrier 194 ± 2 kJ/mol

---

# O=NC1=C(Cl)CS1
→ C=C(Cl)C(=S)N=O: ΔE = 13 ± 9 kJ/mol; barrier 141 ± 9 kJ/mol
→ [O-]/N=C1\[S+]=CC1Cl: ΔE = 140 ± 9 kJ/mol; barrier 222 ± 9 kJ/mol
→ [O-]/N=C1/[S+]=CC1Cl: ΔE = 144 ± 9 kJ/mol; barrier 238 ± 9 kJ/mol
→ O/N=C1/SC=C1Cl: ΔE = -39 ± 9 kJ/mol; barrier 315 ± 9 kJ/mol
→ O/N=C1\SC=C1Cl: ΔE = -51 ± 9 kJ/mol; barrier 316 ± 9 kJ/mol
→ O=N/C(Cl)=C1/CS1: ΔE = 20 ± 9 kJ/mol; barrier 372 ± 9 kJ/mol

---

# NC1=NC(=S)CCC1
→ N=C1CCCC(=S)N1: ΔE = -28 ± 2 kJ/mol; barrier 162 ± 2 kJ/mol
→ NC1=CCCC(S)=N1: ΔE = 45 ± 2 kJ/mol; barrier 264 ± 2 kJ/mol
→ C=C.C=C(N)N=C=S: ΔE = 176 ± 2 kJ/mol; barrier 273 ± 2 kJ/mol
→ N[C@@H]1CC[C@@H]2SC2=N1: ΔE = 159 ± 2 kJ/mol; barrier 309 ± 2 kJ/mol
→ N=C1CCCC(S)=N1: ΔE = 25 ± 2 kJ/mol; barrier 347 ± 3 kJ/mol
→ C=CCC(N)N=C=S: ΔE = 84 ± 2 kJ/mol; barrier 359 ± 3 kJ/mol
→ CCCC(=S)N=C=N: ΔE = 95 ± 2 kJ/mol; barrier 402 ± 2 kJ/mol

---

# CC(=O)C(N)N(C)O
→ C/C(O)=C/N.CN=O: ΔE = 131 ± 2 kJ/mol; barrier 167 ± 2 kJ/mol
→ C/C(O)=C(\N)N(C)O: ΔE = 32 ± 2 kJ/mol; barrier 243 ± 2 kJ/mol
→ C=NC(N)C(C)=O.O: ΔE = -89 ± 2 kJ/mol; barrier 245 ± 2 kJ/mol
→ CN1NC1C(C)(O)O: ΔE = 1 ± 2 kJ/mol; barrier 283 ± 3 kJ/mol
→ CC(=O)C(N)[NH+](C)[O-]: ΔE = 61 ± 2 kJ/mol; barrier 386 ± 9 kJ/mol

---

# NCC1CC(=O)N(CBr)C1
→ NCC1C=C(O)N(CBr)C1: ΔE = 107 ± 3 kJ/mol; barrier 341 ± 3 kJ/mol
→ NCC1CN=C(OCBr)C1: ΔE = 96 ± 3 kJ/mol; barrier 351 ± 3 kJ/mol
→ NCC(/C=N/CBr)CC=O: ΔE = 143 ± 3 kJ/mol; barrier 397 ± 3 kJ/mol
→ C=C(CN)C/C(O)=N/CBr: ΔE = 123 ± 3 kJ/mol; barrier 422 ± 3 kJ/mol

---

# C[C@@H]1[C@H](F)CS[C@@]1(C)[C@@H](N)O
→ C[C@@H]1[C@H](F)CS[C@@]1(C)C=O.N: ΔE = 52 ± 3 kJ/mol; barrier 175 ± 3 kJ/mol
→ C[C@@H]1[C@H](F)CS[C@@]1(C)C=N.O: ΔE = 63 ± 3 kJ/mol; barrier 246 ± 3 kJ/mol
→ C[C@@H]1C=CS[C@@]1(C)[C@@H](N)O.F: ΔE = 52 ± 3 kJ/mol; barrier 251 ± 3 kJ/mol
→ C[C@@H]1[C@H](F)CS[C@@H]1C.NC=O: ΔE = 16 ± 3 kJ/mol; barrier 338 ± 3 kJ/mol
→ C[C@@H]([C@H](C)[C@@H](N)O)[C@H](F)C=S: ΔE = 105 ± 3 kJ/mol; barrier 340 ± 9 kJ/mol
→ C[C@@H]1[C@H](F)CS[C@@H]1C.N=CO: ΔE = 61 ± 3 kJ/mol; barrier 406 ± 3 kJ/mol

---

# C=CS[C@@H](OC)[C@H](N)CC
→ CC/C(N)=C/OC.CC=S: ΔE = 67 ± 3 kJ/mol; barrier 197 ± 3 kJ/mol
→ CC[C@@H](N)[C@@H](CC=S)OC: ΔE = -3 ± 3 kJ/mol; barrier 239 ± 3 kJ/mol
→ C=CS/C=C(/N)CC.CO: ΔE = 49 ± 3 kJ/mol; barrier 310 ± 3 kJ/mol
→ C=CSC(/C=C/C)OC.N: ΔE = 65 ± 3 kJ/mol; barrier 317 ± 3 kJ/mol